Calculated start, saddle point and product (gas phase, electronic energies; ±0.6 kcal/mol)

CC1=CC(=S)C(C)(O)C1 → C=C(C)/C=C1/SC1(C)O ([1,5] shift of a group)

19
reactant, positions in Å
C 0.394 -2.539 0.739
C 0.307 -1.067 0.547
C 1.208 -0.147 0.953
C 0.761 1.181 0.621
S 1.378 2.613 1.086
C -0.477 1.049 -0.271
C -0.094 1.385 -1.707
O -1.528 1.879 0.172
C -0.876 -0.424 -0.117
H 1.322 -2.825 1.229
H 0.332 -3.050 -0.223
H -0.445 -2.892 1.340
H 2.121 -0.348 1.494
H 0.686 0.716 -2.071
H 0.275 2.410 -1.756
H -0.973 1.289 -2.342
H -1.127 2.733 0.383
H -1.116 -0.899 -1.071
H -1.759 -0.495 0.519

19
transition state, 52.4 kcal/mol above the reactant
C 0.003 -2.317 1.326
C 0.320 -1.202 0.370
C 1.339 -0.258 0.651
C 1.167 0.999 0.087
S 2.165 2.332 -0.100
C -0.219 1.330 -0.306
C -0.621 1.989 -1.576
O -1.096 1.515 0.663
C -0.412 -1.013 -0.783
H 0.377 -2.111 2.326
H 0.447 -3.249 0.980
H -1.074 -2.474 1.379
H 2.206 -0.486 1.256
H 0.088 1.761 -2.364
H -0.644 3.068 -1.424
H -1.623 1.655 -1.842
H -0.726 1.143 1.477
H 0.051 -0.585 -1.658
H -1.355 -1.527 -0.932

19
product, 32.5 kcal/mol relative to the reactant
C 0.066 -2.593 1.267
C 0.023 -1.430 0.317
C 1.129 -0.472 0.452
C 1.050 0.825 0.143
S 1.974 2.297 0.208
C 0.161 1.899 -0.238
C -0.229 2.198 -1.654
O -0.817 2.315 0.631
C -0.956 -1.291 -0.587
H 0.020 -2.252 2.301
H 1.001 -3.144 1.151
H -0.760 -3.278 1.088
H 2.061 -0.842 0.860
H 0.534 1.846 -2.341
H -0.362 3.270 -1.778
H -1.177 1.707 -1.872
H -0.601 1.990 1.510
H -0.957 -0.478 -1.297
H -1.769 -2.000 -0.637

Bond lengths, start to saddle to product (Å; atoms in order): C6–C9 1.53, 2.40, 3.40; S5–C6 2.78, 2.59, 1.91


C=COC[SiH3] → C=[SiH2].CC=O (loss of acetaldehyde)

13
reactant, positions in Å
C -1.186 -1.474 1.677
C -1.059 -0.570 0.710
O -0.482 -0.867 -0.484
C -0.115 0.271 -1.272
Si 1.504 1.053 -0.686
H -0.801 -2.476 1.562
H -1.692 -1.203 2.588
H -1.432 0.444 0.809
H -0.932 1.000 -1.285
H -0.001 -0.097 -2.290
H 1.864 2.137 -1.622
H 1.337 1.612 0.669
H 2.564 0.032 -0.672

13
transition state, 54.0 kcal/mol above the reactant
C -0.511 -0.563 1.615
C -1.470 -0.364 0.616
O -1.351 -0.893 -0.522
C 0.096 0.087 -1.720
Si 1.350 0.629 -0.566
H 0.093 -1.459 1.575
H -0.636 -0.092 2.581
H -2.215 0.428 0.764
H -0.665 0.754 -2.100
H 0.167 -0.853 -2.244
H 1.540 2.087 -0.506
H 0.559 0.224 0.840
H 2.613 -0.124 -0.626

13
product, 14.9 kcal/mol relative to the reactant
C -0.730 -0.983 1.657
C -1.676 -0.855 0.505
O -1.841 -1.702 -0.339
C 0.430 0.746 -1.667
Si 1.962 1.302 -1.171
H -0.237 -1.949 1.642
H -1.274 -0.848 2.593
H -2.242 0.093 0.457
H -0.372 1.427 -1.915
H 0.204 -0.306 -1.779
H 2.270 2.730 -1.027
H 0.008 -0.182 1.593
H 3.063 0.390 -0.843

Changing bonds at start, saddle and product (Å; atoms numbered as listed): O3–C4 1.43, 2.12, 3.59; Si5–H12 1.48, 1.66, 3.70; C1–H12 4.11, 1.54, 1.09


CC(C)(C)CO/C=C\Br → CC(C)(C)CO[C]CBr ([1,2] hydrogen shift)

22
reactant, positions in Å
C 2.772 -2.448 -0.523
C 2.288 -1.210 -0.459
O 0.995 -0.941 -0.204
C 0.697 0.443 -0.024
Br 1.695 -3.957 -0.238
C -0.802 0.608 0.169
C -1.254 -0.171 1.401
C -1.075 2.096 0.366
C -1.539 0.104 -1.069
H 3.804 -2.646 -0.748
H 2.946 -0.364 -0.629
H 1.235 0.816 0.853
H 1.029 1.002 -0.905
H -0.733 0.178 2.295
H -1.053 -1.234 1.284
H -2.324 -0.036 1.559
H -0.549 2.483 1.240
H -0.763 2.675 -0.505
H -2.142 2.264 0.514
H -1.359 -0.959 -1.222
H -2.612 0.259 -0.956
H -1.212 0.640 -1.962

22
transition state, 60.7 kcal/mol above the reactant
C 2.721 -2.309 -0.677
C 2.233 -1.017 -0.709
O 1.108 -0.816 -0.035
C 0.704 0.558 0.085
Br 1.808 -3.837 0.049
C -0.811 0.633 0.169
C -1.307 -0.152 1.381
C -1.183 2.106 0.318
C -1.430 0.068 -1.108
H 3.575 -2.572 -1.284
H 3.305 -1.313 -0.010
H 1.158 0.965 0.992
H 1.081 1.105 -0.780
H -0.880 0.247 2.304
H -1.033 -1.202 1.304
H -2.393 -0.084 1.455
H -0.744 2.535 1.220
H -0.839 2.688 -0.539
H -2.265 2.215 0.387
H -1.171 -0.982 -1.233
H -2.516 0.150 -1.068
H -1.079 0.615 -1.984

22
product, 36.6 kcal/mol relative to the reactant
C 2.822 -2.145 -0.546
C 2.350 -0.739 -0.595
O 1.278 -0.588 0.095
C 0.700 0.743 0.144
Br 1.711 -3.485 0.371
C -0.814 0.631 0.151
C -1.271 -0.169 1.369
C -1.360 2.054 0.227
C -1.297 -0.044 -1.131
H 2.962 -2.501 -1.563
H 3.792 -2.151 -0.051
H 1.060 1.198 1.067
H 1.077 1.297 -0.714
H -0.932 0.300 2.293
H -0.883 -1.187 1.339
H -2.361 -0.217 1.395
H -1.023 2.557 1.135
H -1.040 2.646 -0.632
H -2.450 2.038 0.237
H -0.901 -1.056 -1.217
H -2.385 -0.107 -1.128
H -0.992 0.524 -2.011

Bond lengths, start to saddle to product (Å; atoms in order): C2–H11 1.08, 1.31, 2.09; C1–H11 2.09, 1.33, 1.09